Computed activation energies (gas phase, electronic energies; relative to separate molecules; closed-shell steps only; from a machine-learned potential)

reactant: C[N:2]1CC=CS1.O=CC(S)=C=[NH:1]
product: C[NH+:2]1CC=CS1.[O-]/C=C(/S)C#[N:1]
bonds: broken N1–H3; formed H3–N2
barrier: -6.4 ± 0.8 kcal/mol

reactant: CN1C[CH:3]=[CH:4]S1.N=[C:1]=C(S)C=[O:2]
product: CN1C[C@@H:3]2[C:1](=N)C(S)=C[O:2][C@@H:4]2S1
bonds: formed C1–C3, O2–C4
barrier: 24.8 ± 0.8 kcal/mol

reactant: C1=CSN([CH3:3])C1.N=[C:1]=C(S)C=[O:2]
product: N=[C:1](/C(S)=C\[OH:2])[CH2:3]N1CC=CS1
bonds: broken C3–H4; formed C1–C3, O2–H4
barrier: 37.5 ± 0.8 kcal/mol

reactant: N=C1C[C:1](C=O)=[S+][N:2]=C1[O-]
product: N=C1C[C:1]2(C=O)S[N:2]2C1=O
bonds: formed C1–N2
barrier: 45.0 ± 0.7 kcal/mol

reactant: N=C1C([O-:2])=N[S+]=C(C=O)[CH2:1]1
product: N=c1c([OH:2])nsc(C=O)[cH:1]1
bonds: broken C1–H3; formed O2–H3
barrier: 68.2 ± 0.7 kcal/mol

reactant: O=CC1=[S+]N=C([O-])C(=[NH:1])[CH2:2]1
product: O=Cc1snc([O-])c(=[NH2+:1])[cH:2]1
bonds: broken C2–H3; formed N1–H3
barrier: 82.5 ± 0.7 kcal/mol

reactant: CC[CH:1](C#[C:2]OC)/[C:3](=C/Cl)[OH:4]
product: CC[CH:1]=C=[CH:2]OC.ClC=[C:3]=[O:4]
bonds: broken C1–C3, O4–H5; formed C2–H5
barrier: 49.9 ± 0.8 kcal/mol

reactant: CO[C:3]#[C:2]C(C[CH3:1])/C(O)=C/Cl
product: CO[C:3]1=[CH:2]C(/C(O)=C/Cl)C[CH2:1]1
bonds: broken C1–H4; formed C1–C3, C2–H4
barrier: 68.6 ± 2.1 kcal/mol

reactant: CC[CH:1](C#COC)/[C:2]([OH:3])=[CH:4]/[Cl:5]
product: CC[CH:1](C#COC)[CH:4]=[C:2]=[O:3].[ClH:5]
bonds: broken C1–C2, O3–H6, C4–Cl5; formed C1–C4, Cl5–H6
barrier: 78.1 ± 0.8 kcal/mol

reactant: C[C:1]#C[CH:2]1OC[N:3]1[NH2:4]
product: C[CH:1]=C=[CH:2]OC[N:3]=[NH:4]
bonds: broken C2–N3, N4–H5; formed C1–H5
barrier: 32.1 ± 0.6 kcal/mol

reactant: CC#C[CH:1]1[O:2][CH2:3][N:4]1N
product: CC#C/[CH:1]=[N:4]\N.[O:2]=[CH2:3]
bonds: broken C1–O2, C3–N4
barrier: 38.7 ± 0.6 kcal/mol

reactant: CC#C[CH:1]1[O:2][CH2:3][N:4]1N
product: CC#C/[CH:1]=[N:4]/N.[O:2]=[CH2:3]
bonds: broken C1–O2, C3–N4
barrier: 45.2 ± 0.6 kcal/mol

reactant: C[C:1]#C[CH:2]1N(N)[CH2:4][O:3]1
product: C[CH:1]=C=[CH:2]N(N)[CH:4]=[O:3]
bonds: broken C2–O3, C4–H5; formed C1–H5
barrier: 53.3 ± 0.6 kcal/mol

reactant: N[N:3]1CO[CH:2]1C#C[CH3:1]
product: N[NH:3]CO[CH:2]=C=C=[CH2:1]
bonds: broken C1–H4, C2–N3; formed N3–H4
barrier: 59.3 ± 0.6 kcal/mol

reactant: NN1C[O:3][CH:2]1C#C[CH3:1]
product: NN(C[OH:3])[CH:2]=C=C=[CH2:1]
bonds: broken C1–H4, C2–O3; formed O3–H4
barrier: 68.2 ± 0.6 kcal/mol

reactant: C[C@@H]1NN[C@:1](O)([Br:2])[C@@H]1C
product: C[C@@H]1N[NH+]=[C:1](O)[C@@H]1C.[Br-:2]
bonds: broken C1–Br2
barrier: 4.4 ± 0.7 kcal/mol

reactant: C[C@@H]1NN[C@:1]([OH:2])([Br:3])[C@@H]1C
product: C[C@@H]1NN[C:1](=[O:2])[C@@H]1C.[BrH:3]
bonds: broken C1–Br3, O2–H4; formed Br3–H4
barrier: 6.8 ± 0.7 kcal/mol

reactant: C[C@H]1[C@@](O)(Br)N[NH:3][C@H:2]1[CH3:1]
product: C[C@@H]([C@@](O)(Br)N[NH2:3])[CH:2]=[CH2:1]
bonds: broken C1–H4, C2–N3; formed N3–H4
barrier: 74.2 ± 0.6 kcal/mol

reactant: C[C@@H]1NN[C@@:1](Br)([OH:2])[C@@H:3]1C
product: CC(NN[C:1](Br)=[O:2])[CH2:3]C
bonds: broken C1–C3, O2–H4; formed C3–H4
barrier: 80.4 ± 0.6 kcal/mol

reactant: C=C1[C@@H](C)[C@@H:1]([OH:2])[C@H:3]1C(ON)=[O:4]
product: C=C(C(C)[CH:1]=[O:2])/[CH:3]=C(\ON)[OH:4]
bonds: broken C1–C3, O2–H5; formed O4–H5
barrier: 41.3 ± 0.8 kcal/mol

reactant: C[C@@H]1C(=[CH2:1])[C@H:4](C(=O)ON)[C@@H:2]1[OH:3]
product: CC(/C([CH3:1])=[CH:4]/C(=O)ON)[CH:2]=[O:3]
bonds: broken C2–C4, O3–H5; formed C1–H5
barrier: 42.4 ± 0.8 kcal/mol

reactant: C[C@@H:2]1C(=[CH2:1])[C@H](C(=O)ON)[C@@H:3]1[OH:4]
product: C/[CH:2]=C(/C(C(=O)ON)[CH:3]=[O:4])[CH3:1]
bonds: broken C2–C3, O4–H5; formed C1–H5
barrier: 47.8 ± 0.8 kcal/mol

reactant: C[C@H]1[C@@H](O)[C@@H:3](C(ON)=[O:4])[C:2]1=[CH2:1]
product: C[C@@H]([C@@H](O)/[CH:3]=C(\ON)[OH:4])[C:2]#[CH:1]
bonds: broken C1–H5, C2–C3; formed O4–H5
barrier: 71.0 ± 0.8 kcal/mol

reactant: C=C1[C@@H](C)[C@@H:1]([OH:2])[C@H:3]1C(=O)ON
product: C=C(C(C)[CH:1]=[O:2])[CH2:3]C(=O)ON
bonds: broken C1–C3, O2–H4; formed C3–H4
barrier: 79.0 ± 0.8 kcal/mol